Easiest reactions found, calculated (electronic energies, gas phase; products apart; closed-shell steps only)

reaction, barrier, reaction energy (kcal/mol)
CC1(O)CN(N)C(N)=N1>>CC(=O)CN(N)C(=N)N  41 ± 1  5 ± 1
CC1(O)CN(N)C(N)=N1>>CC1=NC(=N)N(N)C1.O  50 ± 1  13 ± 1
CC1(O)CN(N)C(N)=N1>>CC1(O)C[NH+](N)C(=N)[N-]1  61 ± 1  33 ± 1
CC1(O)CN(N)C(N)=N1>>CC(=O)/N=C(/N)N(C)N  62 ± 1  3 ± 1
CC1(O)CN(N)C(N)=N1>>C[C@@]1(O)CN2N[C@]2(N)N1  78 ± 1  27 ± 1
CC1(O)CN(N)C(N)=N1>>C.NC1=NC(=O)CN1N  83 ± 1  1 ± 1
C#CC(C)(C)CNCC>>C=C1C(C)NCC1(C)C  70 ± 2  -32 ± 1
C#CC(C)(C)CNCC>>C#CC(C)C.C=NCC  101 ± 1  20 ± 1